Calculated reactions, lowest barriers found (gas phase, electronic energies; relative to separate molecules; closed-shell steps only; machine-learned potential)

reaction, barrier, reaction energy (kJ/mol)
C=C=NCC.ClC1CC=NO1>>C=C(NCC)N1C=CC(Cl)O1,156 ± 3,-62 ± 3
C[C@H]1C[C@@]12CC[C@@H]2[SiH3]>>C/C=C/[C@H]1CC[C@@H]1[SiH3],291 ± 9,-33 ± 2